Computed reactions, easiest found (gas phase, electronic energies; machine-learned potential)

O=C=C(Cl)C1CC1=O

| product | barrier (kJ/mol) | reaction energy (kJ/mol) | kind |
|---|---|---|---|
| C=C1C=C(Cl)C(=O)O1 | 47 ± 2 | -229 ± 3 | [3,3] sigmatropic shift |
| O=C1CC=C(Cl)C1=O | 133 ± 3 | -201 ± 2 | [1,3] shift of a group |
| O=C1C=C(Cl)C(=O)C1 | 138 ± 9 | -240 ± 2 | [1,3] shift of a group |